Calculated start, saddle point and product (gas phase, electronic energies; from a machine-learned potential, ±1.8 kJ/mol)

COC(=O)CBr → CO/C(O)=C\Br ([1,3] hydrogen shift)

Start (Å)
C -0.25 -1.13 1.48
O 0.35 -0.13 0.64
C -0.24 0.01 -0.55
O -1.18 -0.64 -0.93
C 0.43 1.09 -1.36
Br -0.21 2.82 -0.77
H 0.31 -1.10 2.41
H -1.30 -0.89 1.65
H -0.18 -2.10 1.01
H 0.16 0.98 -2.40
H 1.50 1.09 -1.22

Saddle point (Å), 296 kJ/mol above the start
C -0.49 -1.00 1.50
O 0.22 0.07 0.84
C 0.08 0.15 -0.44
O -0.57 -0.72 -1.13
C 0.49 1.20 -1.33
Br 0.79 2.93 -0.60
H -0.41 -0.78 2.56
H -1.52 -1.00 1.17
H -0.02 -1.95 1.26
H -0.50 0.20 -1.93
H 1.34 0.89 -1.93

Product (Å), 119 kJ/mol from the start
C -0.65 -0.83 1.45
O 0.16 0.18 0.86
C 0.21 0.22 -0.47
O -0.19 -0.94 -1.06
C 0.65 1.28 -1.15
Br 1.17 2.86 -0.28
H -0.62 -0.63 2.52
H -1.67 -0.78 1.09
H -0.24 -1.82 1.26
H -0.17 -0.82 -2.02
H 0.76 1.28 -2.22

Changing bonds at start, saddle and product (Å; atoms numbered as listed): C5–H10 1.08, 1.52, 2.42; O4–H10 2.57, 1.23, 0.96